Isomers, calculated energies in kcal/mol (electronic energies, gas phase; best shapes found; from a machine-learned potential, ±0.6 kcal/mol)

| isomer | energy |
|---|---|
| C1=NCC2CN1CC=N2 | 0.0 |
| C/C=N\C1C=NC=NC1 | 9.6 |
| C/N=C\N1C=CN=CC1 | 14.5 |
| C1=N[C@@H]2[C@H]3CN2C[C@@H]1N3 | 18.4 |
| C1=N[C@H]2CN3CN(C2)[C@H]13 | 24.7 |
| C=C/N=C\C/N=C\N=C | 33.6 |
| C=N[C@@H]1[C@H]2CN1CC=N2 | 34.3 |